Computed reactions, easiest found (electronic energies, gas phase; relative to separate molecules; closed-shell steps only; from a machine-learned potential)

# CN(C)C=C=O.CP(C)C

| product | barrier (kcal/mol) | reaction energy (kcal/mol) | kind |
|---|---|---|---|
| CN(C)C(C=O)CP(C)C | 44 ± 2 | -26 ± 1 | addition |
| CC(=O)C(N(C)C)P(C)C | 55 ± 1 | -32 ± 1 |  |

---

# C=C=O.CP(C)C

| product | barrier (kcal/mol) | reaction energy (kcal/mol) | kind |
|---|---|---|---|
| CC(=O)CP(C)C | 61 ± 1 | -28 ± 1 | addition |
| CP(C)CCC=O | 67 ± 2 | -20 ± 1 | addition |
| C=C(O)CP(C)C | 73 ± 1 | -16 ± 1 | addition |
| CP(C)CC[C]O | 81 ± 1 | 35 ± 1 | addition |

---

# CP(C)C.O=C=C[SiH3]

| product | barrier (kcal/mol) | reaction energy (kcal/mol) | kind |
|---|---|---|---|
| CP(C)CC(=O)C[SiH3] | 70 ± 1 | -20 ± 1 | addition |
| CP(C)CC([SiH3])C=O | 74 ± 2 | -12 ± 1 | addition |